Calculated reaction path (gas phase, no zero-point energy; from a machine-learned potential, ±3 kJ/mol)

C/C(O)=C/C(C)F → C/C=C\C(C)=O.F (loss of hydrogen fluoride)

Reactant (Å):
C 2.381 0.716 0.404
C 1.042 0.065 0.456
O 1.141 -1.239 0.829
C -0.110 0.685 0.167
C -1.457 0.037 0.139
C -1.790 -0.621 -1.181
F -1.526 -0.969 1.133
H 2.294 1.766 0.136
H 3.007 0.212 -0.332
H 2.874 0.629 1.371
H 0.255 -1.572 1.010
H -0.067 1.730 -0.098
H -2.226 0.761 0.410
H -2.771 -1.092 -1.137
H -1.040 -1.372 -1.420
H -1.792 0.129 -1.971

Transition state (Å), 114 kJ/mol above it:
C 2.371 0.663 0.353
C 0.989 0.107 0.324
O 0.868 -1.150 0.574
C -0.152 0.889 0.160
C -1.383 0.275 -0.066
C -1.628 -0.727 -1.141
F -1.366 -1.148 1.308
H 2.388 1.708 0.057
H 2.995 0.082 -0.325
H 2.786 0.554 1.353
H -0.186 -1.293 0.929
H -0.109 1.933 0.439
H -2.264 0.831 0.235
H -2.452 -1.384 -0.880
H -0.742 -1.315 -1.366
H -1.905 -0.164 -2.036

Product (Å), at -17 kJ/mol:
C 2.373 0.701 0.366
C 1.022 0.046 0.301
O 0.926 -1.171 0.207
C -0.144 0.946 0.362
C -1.325 0.723 -0.234
C -1.722 -0.447 -1.069
F -1.066 -2.594 1.123
H 2.466 1.439 -0.431
H 3.155 -0.046 0.283
H 2.469 1.236 1.312
H -0.361 -2.097 0.755
H 0.014 1.885 0.878
H -2.076 1.497 -0.117
H -2.326 -1.136 -0.476
H -0.865 -1.003 -1.437
H -2.329 -0.114 -1.908

Bond lengths, start to saddle to product (Å; atoms in order): O3-H11 0.96, 1.12, 1.68; C5-F7 1.42, 1.98, 3.59; F7-H11 1.88, 1.25, 0.94


B/C=C/N(CCC)OCO → BC/C=N/CCC.O=CO (loss of formic acid)

Reactant (Å):
B 2.810 2.460 0.185
C 1.800 1.350 0.330
C 0.564 1.531 -0.212
N -0.473 0.648 -0.197
C -0.529 -0.423 0.796
C 0.135 -1.701 0.308
C 0.131 -2.769 1.392
O -1.720 1.275 -0.410
C -2.215 0.899 -1.680
O -2.553 -0.448 -1.760
H 2.507 3.435 -0.440
H 3.892 2.398 0.682
H 2.005 0.433 0.869
H 0.336 2.444 -0.750
H -0.055 -0.079 1.719
H -1.584 -0.595 0.997
H -0.394 -2.069 -0.573
H 1.156 -1.486 -0.006
H -0.886 -3.027 1.684
H 0.621 -3.677 1.047
H 0.656 -2.423 2.281
H -3.127 1.477 -1.791
H -1.479 1.168 -2.441
H -1.748 -0.946 -1.914

Transition state (Å), 131 kJ/mol above it:
B 1.786 2.455 -1.980
C 1.190 1.084 -1.613
C 0.756 0.797 -0.323
N 0.011 -0.283 -0.132
C -0.452 -0.526 1.222
C 0.331 -1.684 1.828
C -0.145 -1.986 3.242
O -1.703 0.487 -0.817
C -1.508 0.787 -2.072
O -1.503 -0.280 -2.974
H 1.952 3.260 -1.117
H 2.053 2.724 -3.106
H 1.156 0.257 -2.316
H 0.873 1.538 0.471
H -0.361 0.370 1.847
H -1.506 -0.790 1.162
H 0.206 -2.558 1.189
H 1.395 -1.443 1.833
H -1.211 -2.215 3.253
H 0.385 -2.841 3.660
H 0.020 -1.135 3.902
H -2.192 1.569 -2.417
H -0.463 1.332 -2.156
H -1.221 -1.045 -2.462

Product (Å), at -201 kJ/mol:
B 3.033 1.540 -1.879
C 1.489 1.671 -1.717
C 0.934 1.359 -0.371
N -0.012 0.530 -0.205
C -0.475 0.253 1.146
C -0.212 -1.201 1.505
C -0.777 -1.551 2.873
O -2.965 -0.963 -0.573
C -2.563 -1.138 -1.697
O -1.386 -0.758 -2.167
H 3.748 1.564 -0.927
H 3.506 1.499 -2.968
H 0.916 1.178 -2.501
H 1.390 1.861 0.489
H 0.008 0.920 1.871
H -1.550 0.430 1.165
H -0.670 -1.828 0.739
H 0.864 -1.389 1.478
H -1.852 -1.379 2.901
H -0.598 -2.598 3.113
H -0.318 -0.945 3.655
H -3.146 -1.647 -2.471
H 1.362 2.755 -1.899
H -0.880 -0.288 -1.440

Bond lengths, start to saddle to product (Å; atoms in order): N4-O8 1.41, 2.00, 3.33; C9-H23 1.09, 1.18, 5.53; C2-H23 4.30, 1.76, 1.11


C=CO[C@@H](CN)[C@@H]1NO1 → C=COC(CN)NC=O

Reactant (Å):
C -1.027 -0.508 -2.407
C 0.186 -0.009 -2.178
O 0.771 0.267 -0.979
C 0.075 -0.108 0.204
C 1.115 -0.127 1.306
N 2.123 -1.131 0.999
C -1.004 0.894 0.523
N -1.856 0.566 1.629
O -2.330 0.587 0.209
H -1.314 -0.674 -3.433
H -1.736 -0.740 -1.630
H 0.867 0.238 -2.980
H -0.365 -1.101 0.090
H 1.516 0.889 1.419
H 0.614 -0.398 2.235
H 2.609 -0.871 0.151
H 2.811 -1.177 1.738
H -0.725 1.933 0.363
H -2.221 1.442 2.003

Transition state (Å), 154 kJ/mol above it:
C -1.107 -0.641 -2.313
C 0.052 0.006 -2.156
O 0.727 0.233 -1.004
C 0.088 -0.093 0.209
C 1.156 -0.074 1.280
N 2.090 -1.162 1.025
C -1.012 0.965 0.533
N -1.612 0.639 1.795
O -2.010 0.909 -0.386
H -1.516 -0.699 -3.309
H -1.656 -1.102 -1.510
H 0.584 0.439 -2.990
H -0.376 -1.077 0.159
H 1.614 0.921 1.288
H 0.675 -0.236 2.242
H 2.613 -0.975 0.180
H 2.754 -1.241 1.781
H -0.504 1.943 0.590
H -2.454 1.217 1.843

Product (Å), at -261 kJ/mol:
C -1.002 -1.262 -2.117
C 0.111 -0.540 -2.001
O 0.650 0.004 -0.877
C -0.045 -0.199 0.348
C 0.960 0.095 1.443
N 2.044 -0.871 1.356
C -1.228 1.969 0.298
N -1.228 0.612 0.440
O -2.234 2.638 0.223
H -1.268 -1.628 -3.095
H -1.654 -1.510 -1.296
H 0.726 -0.307 -2.856
H -0.347 -1.244 0.421
H 1.278 1.139 1.361
H 0.449 -0.027 2.396
H 2.557 -0.731 0.496
H 2.694 -0.746 2.120
H -0.221 2.403 0.264
H -2.130 0.177 0.338

Changing bonds at start, saddle and product (Å; atoms numbered as listed): C4-C7 1.51, 1.56, 2.47; N8-O9 1.50, 2.23, 2.27; C4-N8 2.49, 2.44, 1.44